Substituent effects on [R]CN with hydrogen cyanide (addition), calculated (electronic energies, gas phase; relative to separate molecules; closed-shell steps only; lowest routes found; from a machine-learned potential, ±0.5 kcal/mol)

R = silyl: C#N.NC[SiH3] → N=CNC[SiH3]

barrier relative to R = H, reaction energy (kcal/mol)
- 2-oxopropyl  2.7  -15.8
- cyclopropyl  0.2  -16.9
- acetamido  5.1  -18.5
- 4-pyridyl  1.9  -16.6
- trifluoromethoxy  8.7  -9.8
- silyl  0.3  -16.8
- cyano  5.3  -14.5
- vinyl  0.9  -16.6
- allyl  0.9  -15.3
- methoxycarbonyl  4.3  -16.8
- propargyl  0.7  -16.6
- oxiranyl  1.3  -14.0
- formyl  2.7  -15.0
- 4-fluorophenyl  1.0  -16.4
- cyanomethyl  2.8  -17.8
- acetoxy  8.9  -12.9
- H  0.0  -17.0
(R = H: 49.3 kcal/mol)